Retro-[4+2] cycloaddition, calculated barrier and reaction energy (electronic energies, gas phase; products apart; closed-shell steps only)

barrier, reaction energy in kJ/mol
- CC1=C=NN=CO1 → C#N.CC(=O)C#N: 36 ± 2, -257 ± 2
- CN1OC(=O)C=C=C1S → C#C/C(S)=N\C.O=C=O: 60 ± 3, -259 ± 3
- CC1=NOC(C)(O)ON1 → CC(=N)N=O.CC(=O)O: 117 ± 3, -52 ± 3
- CCC1=C=NCON1 → C=NC#CCC.N=O: 135 ± 2, +104 ± 2
- CC1(O)NC=CCO1 → C=CC=N.CC(=O)O: 145 ± 2, +20 ± 2
- CCO[C@@H]1NO[C@@H]2C=C21 → CCOC=C1C=C1.N=O: 160 ± 3, +132 ± 9
- COC1=C(C)CCCO1 → C=C.C=C(C)C(=O)OC: 180 ± 2, +41 ± 2
- CC1=C(O)OCC(C)C1 → C=C(C)C(=O)O.C=CC: 195 ± 2, +47 ± 2
- O=C1CCOC=C1F → C=C.O=C=C(F)C=O: 259 ± 3, +187 ± 2
- CC1=CSC=C(N)C1F → C#CN.C/C(C=S)=C\F: 330 ± 3, +268 ± 3